Calculated barriers (gas phase, no zero-point energy; closed-shell steps only; machine-learned potential, ±2 kJ/mol)

reaction, barrier (kJ/mol)
CC/N=C/[C@H]1C[C@@H](C)N1 >> CC/N=[C-]/[C@H]1C[C@@H](C)[NH2+]1  264
SCC1=COOCC1 >> C=C(C=O)CS.C=O  42